Calculated start, saddle point and product (gas phase, no zero-point energy; machine-learned potential, ±0.4 kcal/mol)

C1=C[C@@H]([C@H]2CO2)CO1 → O=CCC1C=CCO1

Start (Å)
O 1.418 -1.037 0.766
C 1.924 -0.333 -0.285
C 1.258 0.779 -0.594
C 0.045 0.861 0.304
C 0.411 -0.187 1.360
C -1.210 0.543 -0.476
C -1.650 -0.827 -0.712
O -2.316 0.006 0.249
H 2.796 -0.767 -0.747
H 1.491 1.447 -1.405
H -0.076 1.840 0.768
H 0.857 0.288 2.233
H -0.428 -0.804 1.669
H -1.493 1.294 -1.208
H -1.079 -1.645 -0.290
H -2.232 -1.059 -1.592

Saddle point (Å), 62.5 kcal/mol above the start
O 1.136 -1.018 0.813
C 1.252 -0.542 -0.465
C 1.007 0.825 -0.528
C -0.006 1.019 0.516
C 0.382 -0.018 1.560
C -1.252 0.410 -0.341
C -0.685 -0.827 -0.989
O -2.292 -0.073 0.300
H 1.882 -1.137 -1.109
H 1.122 1.425 -1.418
H -0.213 2.018 0.879
H 1.027 0.373 2.344
H -0.500 -0.497 1.984
H -1.482 1.169 -1.112
H -0.694 -1.715 -0.366
H -0.965 -1.009 -2.024

Product (Å), -19.1 kcal/mol from the start
O 0.348 -0.692 1.033
C 0.640 -0.465 -0.347
C 0.752 1.029 -0.459
C 0.702 1.578 0.749
C 0.547 0.505 1.782
C -1.825 -0.671 -0.776
C -0.448 -1.123 -1.183
O -2.771 -1.412 -0.680
H 1.599 -0.933 -0.600
H 0.891 1.544 -1.398
H 0.792 2.626 0.987
H 1.440 0.416 2.408
H -0.314 0.655 2.435
H -1.937 0.409 -0.575
H -0.401 -2.206 -1.096
H -0.297 -0.859 -2.236

Changing bonds at start, saddle and product (Å; atoms numbered as listed): C4–C6 1.51, 1.63, 3.71; C7–O8 1.44, 2.19, 2.39; C2–C7 3.63, 2.03, 1.52